Calculated reactions, lowest barriers found (electronic energies, gas phase; products apart; closed-shell steps only; from a machine-learned potential)

Reactions of C[C@H](O)[C@H](C)/C=C/SF
  C/C=C/C=S.CC=O.F   ΔE = 8.5 ± 0.6 kcal/mol, barrier 41.7 ± 0.7 kcal/mol
  C/C=C\CSF.CC=O   ΔE = 15.4 ± 0.6 kcal/mol, barrier 44.3 ± 0.6 kcal/mol  (loss of acetaldehyde)
  C/C=C\CSF.C=CO   ΔE = 24.7 ± 0.6 kcal/mol, barrier 61.2 ± 0.6 kcal/mol
  C[C@H](O)[C@H](C)C=C=S.F   ΔE = 0.3 ± 0.6 kcal/mol, barrier 62.3 ± 0.6 kcal/mol  (loss of hydrogen fluoride)
  C[C@H]1[C@H](C)O[C@H]1CSF   ΔE = 8.5 ± 0.6 kcal/mol, barrier 62.9 ± 0.6 kcal/mol
  C/C=C(C)/C=C/SF.O   ΔE = 8.9 ± 0.6 kcal/mol, barrier 65.3 ± 0.6 kcal/mol  (loss of water)
  C[C@@H]1C[C@@H](SF)O[C@H]1C   ΔE = -10.5 ± 0.6 kcal/mol, barrier 70.3 ± 0.7 kcal/mol
  CC/C=C/SF.CC=O   ΔE = 15.5 ± 0.6 kcal/mol, barrier 88.9 ± 0.6 kcal/mol  (loss of acetaldehyde)
  C.CC(C=O)/C=C/SF   ΔE = 13.7 ± 0.6 kcal/mol, barrier 89.9 ± 0.6 kcal/mol  (loss of methane)

* * *

Reactions of CC1CSOC(=O)C1
  CC(C=S)CC(=O)O   ΔE = -7.7 ± 0.6 kcal/mol, barrier 60.1 ± 0.6 kcal/mol
  CC(C=[SH+])CC(=O)[O-]   ΔE = 46.5 ± 0.6 kcal/mol, barrier 63.7 ± 0.6 kcal/mol
  CC(C=C=O)CSO   ΔE = 27.3 ± 0.6 kcal/mol, barrier 68.1 ± 0.6 kcal/mol
  CC1C=C(O)OSC1   ΔE = 17.4 ± 0.6 kcal/mol, barrier 69.4 ± 0.6 kcal/mol  ([1,3] hydrogen shift)
  C=CCSOC(=C)O   ΔE = 39.9 ± 0.6 kcal/mol, barrier 71.4 ± 0.6 kcal/mol

* * *

Reactions of CCSC(O)=C(Cl)Cl
  C=C.OC(=S)C(Cl)Cl   ΔE = 17.6 ± 0.6 kcal/mol, barrier 45.4 ± 0.6 kcal/mol  (loss of ethylene)
  CCS.O=C=C(Cl)Cl   ΔE = 29.3 ± 0.6 kcal/mol, barrier 47.6 ± 0.6 kcal/mol
  CCSC(=O)C(Cl)Cl   ΔE = -15.8 ± 0.6 kcal/mol, barrier 51.7 ± 0.6 kcal/mol  ([1,3] hydrogen shift)
  CCC1(O)SC1(Cl)Cl   ΔE = -2.9 ± 0.6 kcal/mol, barrier 64.3 ± 2.1 kcal/mol